Calculated reactions (electronic energies, gas phase; products apart; from a machine-learned potential, ±0.6 kcal/mol)

reactant: CC#CCO[SiH2:1][N+:2]([O-])=[O:3]
product: CC#CCO[SiH2:1][O:3][N:2]=O
bonds: broken Si1-N2; formed Si1-O3
barrier: 8.7 kcal/mol
reaction energy: -17.9 kcal/mol

reactant: CC#C[CH2:1]O[SiH2:2][N+:3](=O)[O-:4]
product: CC#C[CH:1]1O[SiH2:2]1.O=[N:3][OH:4]
bonds: broken C1-H5, Si2-N3; formed C1-Si2, O4-H5
barrier: 54.5 kcal/mol
reaction energy: +45.4 kcal/mol

---

reactant: CC[C@@H](C)[C@H]1[SiH2:1][N:2]1C=[O:3]
product: CC[C@@H](C)[C@H]1[SiH2:1][O:3]C=[N:2]1
bonds: broken Si1-N2; formed Si1-O3
barrier: 22.4 kcal/mol
reaction energy: -33.6 kcal/mol

reactant: CC[C@@H:1](C)[C@H:2]1[SiH2][N:3]1C=[O:4]
product: CC/[C:1](C)=[CH:2]\[SiH2]/[N:3]=C\[OH:4]
bonds: broken C1-H5, C2-N3; formed O4-H5
barrier: 33.7 kcal/mol
reaction energy: -18.8 kcal/mol

reactant: CC[C@@H](C)[C@H]1[SiH2:1][N:2]1[CH:3]=O
product: CC[C@@H](C)[C@@H]([SiH3:1])[N:2]=[C:3]=O
bonds: broken Si1-N2, C3-H4; formed Si1-H4
barrier: 45.1 kcal/mol
reaction energy: -10.2 kcal/mol

reactant: CC[C@@H](C)[C@@H]1N(C=[O:2])[SiH2:1]1
product: CC[C@@H](C)[C@@H]1/[N+](=C/[OH:2])[SiH-:1]1
bonds: broken Si1-H3; formed O2-H3
barrier: 45.2 kcal/mol
reaction energy: +23.4 kcal/mol